Computed barriers for different R in [R]C[Si](C)(C)Cl with hydrogen chloride (gas phase, no zero-point energy; reactants and products apart; lowest routes found; from a machine-learned potential, ±3 kJ/mol)

R = cyano: C[Si](C)(Cl)CC#N.Cl → CC#N.C[Si](C)(Cl)Cl

| R | barrier (kJ/mol) | reaction energy (kJ/mol) |
|---|---|---|
| allyl | 155 | -108 |
| cyano | 214 | -102 |
| difluoromethyl | 216 | -108 |
| amino | 152 | -111 |
| isopropyl | 184 | -112 |
| carboxy | 211 | -100 |
| vinyl | 162 | -104 |
| bromo | 209 | -101 |
| dihydroxyboryl | 199 | -79 |